Easiest reactions found, calculated (electronic energies, gas phase; relative to the pair in contact; products in contact)

From ClCCBr.[BH4-]
1. B.CCCl.[Br-]; barrier 0.74 ± 0.02 eV, ΔE -0.76 ± 0.02 eV
2. B.CCBr.[Cl-]; barrier 0.91 ± 0.02 eV, ΔE -0.48 ± 0.02 eV

* * *

From C=CCBr.[BH4-]
1. B.C=CC.[Br-]; barrier 0.58 ± 0.02 eV, ΔE -0.80 ± 0.02 eV

* * *

From BrCc1ccco1.[BH4-]
1. B.Cc1ccco1.[Br-]; barrier 0.61 ± 0.03 eV, ΔE -0.68 ± 0.03 eV
2. B.C=C1C=CCO1.[Br-]; barrier 0.99 ± 0.04 eV, ΔE -0.15 ± 0.03 eV
3. [BH3-][C@@H]1C=C[C@@H](CBr)O1; barrier 2.19 ± 0.03 eV, ΔE -0.29 ± 0.02 eV